Calculated relative energies of isomers, kJ/mol (electronic energies, gas phase; best shapes found; machine-learned potential, ±1.7 kJ/mol)

isomer,energy
C[C@@H]1C[C@H](O)C(=O)C1(C)C,0
C=C(C)C(C)(C)C(=O)CO,79
CC1(C)CC1(C)C(=O)CO,92
C=C1CC(O)(CO)C1(C)C,142